Lowest calculated barriers found (electronic energies, gas phase; from a machine-learned potential)

**C=CCc1cnn[nH]1**
- C=CCc1cn[nH]n1: Ea = 210 ± 2 kJ/mol   ΔE -15 ± 2 kJ/mol  ([1,5] hydrogen shift)
- C=CCC1C=NN=N1: Ea = 240 ± 2 kJ/mol   ΔE +105 ± 2 kJ/mol  ([1,5] hydrogen shift)
- C[C@H]1C[C@]12C=NN=N2: Ea = 250 ± 2 kJ/mol   ΔE +100 ± 2 kJ/mol
- C1=NN2C[C@H]3C[C@@]13N2: Ea = 314 ± 2 kJ/mol   ΔE +310 ± 2 kJ/mol
- c1nnn2c1CCC2: Ea = 356 ± 2 kJ/mol   ΔE -46 ± 2 kJ/mol
- C1=NN=NC12CCC2: Ea = 368 ± 9 kJ/mol   ΔE +109 ± 2 kJ/mol
- C1CC2=NN=NC2C1: Ea = 368 ± 2 kJ/mol   ΔE +50 ± 2 kJ/mol
- C=C1CC12C=NNN2: Ea = 463 ± 2 kJ/mol   ΔE +233 ± 2 kJ/mol